Computed reactions, easiest found (gas phase, electronic energies; products apart; closed-shell steps only; from a machine-learned potential)

C/C=N\C(C)=C(\Cl)C(C)C
- C=C/N=C(/C)C(Cl)C(C)C: Ea = 175 ± 3 kJ/mol; energy change 9 ± 3 kJ/mol

* * *

C=C=C(C)/C(C)=[N+]1\[BH2-]C1
- C=C1[BH2-][N+](=C)C(C)=C1C: Ea = 103 ± 3 kJ/mol; energy change -154 ± 3 kJ/mol
- C=C/C(C)=C(/C)N1BC1: Ea = 123 ± 3 kJ/mol; energy change -71 ± 3 kJ/mol
- C=C=C(C)/C(C)=N\BC: Ea = 246 ± 9 kJ/mol; energy change -153 ± 3 kJ/mol
- CC1=C(C)C1(C)[N+]1=C[BH2-]1: Ea = 282 ± 3 kJ/mol; energy change 98 ± 3 kJ/mol

* * *

CCCCC(C)(N)ON
- CCCCC(C)=N.NO: Ea = 233 ± 3 kJ/mol; energy change 73 ± 3 kJ/mol
- CC(=N)ON.CCCC: Ea = 419 ± 3 kJ/mol; energy change 51 ± 3 kJ/mol

* * *

O=C1CC[C@@H]1[C@@H]1CO1
- C=C.O=C=CC1CO1: Ea = 210 ± 1 kJ/mol; energy change 117 ± 1 kJ/mol
- C=C=O.C=CC1CO1: Ea = 219 ± 1 kJ/mol; energy change 101 ± 1 kJ/mol
- O=C1CC/C1=C/CO: Ea = 233 ± 1 kJ/mol; energy change -58 ± 1 kJ/mol
- O=CCC1CCC1=O: Ea = 256 ± 9 kJ/mol; energy change -98 ± 1 kJ/mol
- O=C=CCCC1CO1: Ea = 329 ± 1 kJ/mol; energy change 7 ± 1 kJ/mol
- OC1=CC[C@@H]1[C@@H]1CO1: Ea = 337 ± 1 kJ/mol; energy change 57 ± 1 kJ/mol

* * *

C=C/C(=C/OCC)OC
- C=C.C=CC(C=O)OC: Ea = 216 ± 2 kJ/mol; energy change 62 ± 2 kJ/mol
- C=CC(C=O)(CC)OC: Ea = 240 ± 9 kJ/mol; energy change -50 ± 2 kJ/mol
- C=O.CC=C=COCC: Ea = 276 ± 2 kJ/mol; energy change 100 ± 2 kJ/mol

* * *

C=CC(C)=C=CF
- CC1=CC/C1=C\F: Ea = 152 ± 2 kJ/mol; energy change -27 ± 2 kJ/mol
- CC1=CC/C1=C/F: Ea = 153 ± 2 kJ/mol; energy change -28 ± 2 kJ/mol
- C/C=C(/C)C#CF: Ea = 223 ± 2 kJ/mol; energy change 51 ± 2 kJ/mol
- C#C/C(C)=C\CF: Ea = 276 ± 2 kJ/mol; energy change -7 ± 2 kJ/mol
- C#C.CC#CCF: Ea = 307 ± 2 kJ/mol; energy change 169 ± 2 kJ/mol
- C/C=C1\C\C1=C\F: Ea = 327 ± 9 kJ/mol; energy change 54 ± 2 kJ/mol
- C#CC(C)=C=C.F: Ea = 329 ± 2 kJ/mol; energy change 96 ± 2 kJ/mol
- C/C=C(\C)C#CF: Ea = 345 ± 2 kJ/mol; energy change 58 ± 2 kJ/mol